Isomers by computed energy, kJ/mol (gas phase, electronic energies; best shapes found; from a machine-learned potential, ±2 kJ/mol)

| isomer | energy |
|---|---|
| CS(=O)COC(=O)O | 0 |
| [CH2-][S+](O)COC(=O)O | 110 |
| C[S+](O)[CH-]OC(=O)O | 119 |
| [CH2-][S+]1COC(O)(O)O1 | 130 |
| C[S+]1[CH-]OC(O)(O)O1 | 227 |